Lowest calculated barriers found (gas phase, electronic energies; relative to separate molecules; machine-learned potential)

C1OCC2=C1S2.O=C(C=S)CS

| product | reaction energy (eV) | barrier (eV) | kind |
|---|---|---|---|
| S=CC1(CS)OC2=C(COC2)S1 | -3.10 ± 0.04 | 0.44 ± 0.09 |  |